CC(Cl)C(F)F with 6 partners: lowest calculated barriers found (gas phase, no zero-point energy; reactants and products apart; closed-shell steps only; from a machine-learned potential)

- silane → CCC(F)F.[SiH3]Cl (barrier 72.5 ± 0.5 kcal/mol, reaction energy -37.1 ± 0.5 kcal/mol)
- dimethylborane → CB(C)C(C)(Cl)C(F)F.[H][H] (barrier 32.6 ± 0.6 kcal/mol, reaction energy 1.3 ± 0.6 kcal/mol)
- 2-methoxybutadiene → C/C=C(\CC(F)(F)C(C)Cl)OC (barrier 58.4 ± 2.2 kcal/mol, reaction energy -22.2 ± 0.8 kcal/mol)
- hydrazine → C[C@H](Cl)[C@@H](F)NN.F (barrier 72.5 ± 0.6 kcal/mol, reaction energy -9.7 ± 0.6 kcal/mol)
- hydroxyborane → OBCC(Cl)C(F)F.[H][H] (barrier 44.8 ± 0.6 kcal/mol, reaction energy 2.6 ± 0.6 kcal/mol)
- hydrogen fluoride → CC(F)C(F)F.Cl (barrier 59.9 ± 0.5 kcal/mol, reaction energy 4.9 ± 0.5 kcal/mol)